Lowest calculated barriers found (gas phase, electronic energies; products apart; machine-learned potential, ±0.8 kcal/mol)

{
 "reactant": "C=C1C2=C=NC(C)(C)C12C",
 "reactions_kcal_mol": [
  {
   "product": "C=C1[C@@]2(C#N)C(C)(C)[C@@]12C",
   "barrier": 8.1,
   "reaction_energy": -67.9,
   "type": "[1,3] shift of a group"
  }
 ]
}

* * *

{
 "reactant": "COC(O)(CF)OC(F)(F)F",
 "reactions_kcal_mol": [
  {
   "product": "COC(=O)CF.F.O=C(F)F",
   "barrier": 16.6,
   "reaction_energy": 3.3
  },
  {
   "product": "COC(=O)CF.OC(F)(F)F",
   "barrier": 22.8,
   "reaction_energy": -6.3
  },
  {
   "product": "COC(F)(F)F.O=C(O)CF",
   "barrier": 64.8,
   "reaction_energy": -5.9
  },
  {
   "product": "COC(F)(CO)OC(F)(F)F",
   "barrier": 72.5,
   "reaction_energy": -2.2
  },
  {
   "product": "CO/C(=C/F)OC(F)(F)F.O",
   "barrier": 77.5,
   "reaction_energy": 29.6,
   "type": "loss of water"
  }
 ]
}